Loss of formic acid, calculated reaction energy and barrier (gas phase, no zero-point energy; products apart; closed-shell steps only; from a machine-learned potential)

reaction energy, barrier in kJ/mol
CCC=C=C(CC)C(O)O | CCC=C=CCC.O=CO | 10 ± 2 | 307 ± 2
O=C(/C=C/C(O)O)c1ccccc1 | C=CC(=O)c1ccccc1.O=CO | 8 ± 2 | 338 ± 2
C=CN(S)C(O)O | C/C=N\S.O=CO | -25 ± 2 | 165 ± 2
C=CN(S)C(O)O | C/C=N/S.O=CO | -27 ± 2 | 151 ± 2
C=CC(F)(OC=O)C(=O)Cl | C=C=C(F)C(=O)Cl.O=CO | 117 ± 3 | 274 ± 3
O=C/C=C/C(O)O | C=CC=O.O=CO | 5 ± 1 | 345 ± 1
COC(=S)OCC(O)O | COC(=S)OC.O=CO | 22 ± 3 | 366 ± 3
C=CN(S)C(O)O | C=CNS.O=CO | 0 ± 2 | 171 ± 2
C=C(C)C(=O)/C=C\C(O)O | C=CC(=O)C(=C)C.O=CO | 6 ± 2 | 327 ± 2
O=C(/C=C/C(O)O)CF | C=CC(=O)CF.O=CO | 6 ± 3 | 341 ± 3